Loss of methylamine, calculated (electronic energies, gas phase; products apart; closed-shell steps only; machine-learned potential, ±2 kJ/mol)

reaction energy in kJ/mol
CN[C@](C)(N)[C@@H](F)Br → CC(=N)C(F)Br.CN: 74
C/N=N/CCNC → C=C/N=N/C.CN: 67
CC=C=C(CC)CNC → C=C(C#CC)CC.CN: 60
C=C=C(N)CN(CS)NC → C=C=C(N)/C=N/CS.CN: -34
C/C=N/C(C)NC → C=C/N=C/C.CN: 90
CC1(CN)NCN1 → CC1=NCN1.CN: 69